Calculated barriers (gas phase, no zero-point energy; relative to separate molecules; closed-shell steps only; ±1.1 kcal/mol)

Reactions of C=CC(OC=N)c1ccc(OC)cc1
* C=C/C=C1\C=CC(OC)=CC1NC=O, activation energy 44.3 kcal/mol

Reactions of C=CN(C)C.COC(=O)OCOC(F)(F)F
* COC(=O)OC(CCN(C)C)OC(F)(F)F, activation energy 94.9 kcal/mol